Isomers by computed energy, kcal/mol (electronic energies, gas phase; best shapes found; machine-learned potential, ±0.6 kcal/mol)

isomer,energy
CC(C)=C(C=O)CCl,0.0
C=C(C)C(C=O)CCl,5.0
C=C(C)/C(=C\O)CCl,8.3
CC1(C)OC=C1CCl,21.0

isomer,energy
N#CC1CCONC1,0.0
CC1(C#N)CCON1,2.0
C/C(C#N)=C/CON,13.4
C=C(C#N)CCON,14.7

isomer,energy
CC1=C[C@H]([C@@H](N)CS)[SiH2]C1,0.0
C[C@H]1C=C([C@H](N)CS)[SiH2]C1,1.2
C=C(C)/C=C(\[SiH3])C(N)CS,23.7
C=C(C)C[C@]1([SiH3])SC[C@@H]1N,25.3
CC(C)=CC(=[SiH2])C(N)CS,40.6

isomer,energy
[O-]C1=N[N+]2=CCC=C12,0.0
C=CN=C=COC#N,7.9
C#C/N=C/COC#N,11.3
C#CN(C=C)N=C=O,19.5
C=CN1C=C1OC#N,57.5

isomer,energy
C=C([C@H](C)N)[C@H](N)CC,0.0
CC[C@H]1N[C@]1(C)[C@H](C)N,5.0
CC[C@@H](N)[C@]1(C)N[C@H]1C,6.1

isomer,energy
C[C@H]1CNCO[C@H]1Br,0.0
C[C@H](Br)[C@H]1CNCO1,0.8
BrCCC1CNCO1,3.7
C=NC[C@@H](O)[C@H](C)Br,7.4
C/C(Br)=C/CNCO,12.2
CC(Br)[C-]1C[NH2+]CO1,74.8